Calculated reactions, lowest barriers found (gas phase, electronic energies; reactants and products apart; closed-shell steps only; from a machine-learned potential)

Reactions of C=C(C)C(Cl)OCSC

| product | barrier (kcal/mol) | reaction energy (kcal/mol) | kind |
|---|---|---|---|
| C=C(C)C=O.CSCCl | 49.3 ± 0.6 | 7.2 ± 0.6 |  |
| CC(C)=CCl.CSC=O | 50.6 ± 0.6 | -0.3 ± 0.6 |  |
| C[C@H]1CCSCO[C@H]1Cl | 92.7 ± 0.7 | -14.6 ± 0.6 |  |
| CS[C@H]1O[C@H](Cl)C1(C)C | 100.0 ± 0.7 | -1.8 ± 0.6 |  |
| C#CC.CSCOCCl | 117.8 ± 2.1 | 40.4 ± 0.6 |  |


Reactions of NC/C=C/[SiH3].OCC(S)CS

| product | barrier (kcal/mol) | reaction energy (kcal/mol) | kind |
|---|---|---|---|
| NCC[C@H]([SiH3])S[C@@H](CO)CS | 48.2 ± 0.8 | -19.1 ± 0.8 | addition |
| NC[C@H](C[SiH3])SC[C@H](S)CO | 51.0 ± 0.8 | -19.9 ± 0.8 | addition |
| NCC[C@H]([SiH3])SC[C@@H](S)CO | 57.0 ± 2.1 | -18.1 ± 0.8 | addition |


Reactions of CCCC(F)CBr

| product | barrier (kcal/mol) | reaction energy (kcal/mol) | kind |
|---|---|---|---|
| CCC/C=C/Br.F | 62.5 ± 0.5 | 15.7 ± 0.5 | loss of hydrogen fluoride |
| CC/C=C/CBr.F | 63.7 ± 0.5 | 13.3 ± 0.5 | loss of hydrogen fluoride |
| Br.C=C(F)CCC | 64.1 ± 0.5 | 18.6 ± 0.5 | loss of hydrogen bromide |
| CC/C=C\CBr.F | 64.2 ± 0.5 | 14.4 ± 0.5 | loss of hydrogen fluoride |
| Br.FC1CCCC1 | 76.1 ± 0.5 | 4.4 ± 0.5 | loss of hydrogen bromide |


Reactions of C#CN(O)C(C)=N

| product | barrier (kcal/mol) | reaction energy (kcal/mol) | kind |
|---|---|---|---|
| C=C=NO.CC#N | 36.2 ± 0.5 | -6.7 ± 0.5 |  |
| N=C1CC[C]N1O | 58.7 ± 0.5 | -9.2 ± 0.5 |  |
| C#CN(O)C(=C)N | 70.7 ± 0.5 | 12.1 ± 0.5 | [1,3] hydrogen shift |